Isomers by computed energy, kJ/mol (gas phase, no zero-point energy; best shapes found; from a machine-learned potential)

C[C@@H]1OCCO[Si@H]1N < C=CO[C@@H](C)[Si@H](N)O < C=C[SiH](N)OCCO < C=CO[Si@@H](N)[C@H](C)O < CCOC(C)[Si](N)=O < CC(OCC=O)[SiH2]N
0, 17 ± 2, 31 ± 2, 33 ± 2, 34 ± 2, 193 ± 2

CC1(C)CSC=C1C=O < CC1(C)C(=O)[C@H]2CS[C@H]21 < C=C(C=O)C(C)(C)C=S < C=C(C)C1SC/C1=C/O < CC1(C)[C@@H]2SC[C@@]21C=O
0, 88 ± 3, 103 ± 3, 127 ± 3, 128 ± 3

CC1OCCCP1C < C/C=C/P(C)C(C)O < C=CCP(C)C(C)O < CC(O)P(C)C1CC1 < C=P(=CCC)C(C)O
0, 44 ± 2, 52 ± 2, 75 ± 2, 209 ± 2

C=C[C@@H]1CSC[C@H]1Cl < C=C/C=C(\Cl)CSC < C=C/C(Cl)=C/CSC < CSCC1(Cl)C=CC1
0, 59 ± 2, 68 ± 2, 108 ± 2

C[C@@H]1CO[C@H](Cl)C1 < C[C@@H]1COC[C@@H]1Cl < C=C(Cl)C(C)CO
0, 21 ± 2, 49 ± 2

C=C(O)/C(Cl)=C/C < C=C(Cl)/C(O)=C/C < C[C@@H]1[C@]2(Cl)C[C@]12O
0, 6 ± 2, 159 ± 2

C/C=C(\CC(=O)C#N)ON < C=C[C@@]1(ON)C[C@]1(O)C#N < C=C/C(=N\[C]C(=C)O)ON < C=CC1(ON)CC(O)=C=N1
0, 82 ± 9, 215 ± 9, 283 ± 9

C=C1[C@@H](C)N(C)[Si@H]1C < C=C([SiH2]C)/C(C)=N/C < C=C([SiH-]C)/C(C)=[NH+]/C
0, 36 ± 2, 222 ± 2

CSSCSC(C)=O < CSCSSC(C)=O < CC(=O)CSSCS < C=C(O)SCSSC
0, 6 ± 2, 33 ± 2, 79 ± 2

C/C=C1\OC(=O)C=C1F < C/C=C1/OC(=O)C=C1F < C=CC1=C(F)CC(=O)O1 < C=CC(=O)C(F)C=C=O < C=CC(=O)/C(F)=C\C=O < O=C1CC2(F)CC=C2O1 < C=C/C(O)=C(\F)C=C=O
0, 9 ± 3, 40 ± 3, 116 ± 3, 117 ± 3, 124 ± 3, 142 ± 3